Loss of ethanol, calculated (gas phase, no zero-point energy; closed-shell steps only; from a machine-learned potential, ±3 kJ/mol)

(barrier; kJ/mol)
- CCOC(F)/C(O)=C\O → CCO.O=C/C(O)=C/F: 176
- CCC(C)OC(=N)CCO → CCC(C)OC#N.CCO: 451
- CCO/C(S)=C(/C)CNN → CC(=C=S)CNN.CCO: 151
- CCCC(Cl)NOCC → CCCC(=N)Cl.CCO: 305
- CCO[C@@](N)(F)[C@@H](C)F → CC(F)C(=N)F.CCO: 247
- CCOC1NNPO1 → C1=NNPO1.CCO: 226